Easiest reactions found, calculated (gas phase, no zero-point energy; products apart)

Reactions of C[C@@H]1CS[C@]1(N)CN
1. CC(CS)C(=N)CN; activation energy 31.4 ± 0.6 kcal/mol, reaction energy 1.7 ± 0.6 kcal/mol
2. C=CC.NCC(N)=S; activation energy 67.9 ± 2.1 kcal/mol, reaction energy 10.3 ± 0.6 kcal/mol  (retro-[2+2] cycloaddition)